Calculated reactions (gas phase, no zero-point energy; relative to separate molecules; machine-learned potential)

reaction, barrier (kcal/mol)
C#CC1=CCC1.P>>C=C=C1CCC1P  38.5 ± 2.1
NC(=O)C1=CCC1.P>>NC(=O)[C@H]1CC[C@@H]1P  44.7 ± 0.6
NC(=O)C1=CCC1.P>>NC(O)(P)C1=CCC1  47.0 ± 0.6
NC(=O)C1=CCC1.P>>NC(OP)C1=CCC1  62.3 ± 0.6
COC(=O)C1=CCC1.P>>COC(=O)[C@H]1CC[C@@H]1P  41.0 ± 0.6
COC(=O)C1=CCC1.P>>CO/C(O)=C1\CCC1P  43.7 ± 0.6
CC(C)(C)C1=CCC1.P>>CC(C)(C)C1(P)CCC1  43.8 ± 0.7
CC(C)(C)C1=CCC1.P>>CC(C)(C)[C@H]1CC[C@@H]1P  45.5 ± 0.6
CC(C)(C)C1=CCC1.P>>CC(C)(C)/C=C/CCP  75.3 ± 2.1
C1=CCC1.P>>PC1CCC1  45.0 ± 0.4
OCC1=CCC1.P>>OCC1(P)CCC1  41.7 ± 0.5
OCC1=CCC1.P>>OC[C@H]1CC[C@@H]1P  45.0 ± 0.5
NC1=CCC1.P>>NC1(P)CCC1  38.6 ± 0.5
NC1=CCC1.P>>N[C@H]1CC[C@@H]1P  50.9 ± 0.4
C#CCC1=CCC1.P>>C#CC[C@H]1CC[C@@H]1P  45.7 ± 0.6
C#CCC1=CCC1.P>>C=C(P)CC1=CCC1  49.0 ± 0.6